Ring opening: 14 computed examples (electronic energies, gas phase; closed-shell steps only)

(reaction energy, barrier; eV)
- C=NC1=CC=C=C(C(=C)C)O1 → C=NC(=O)/C=C\C#CC(=C)C: -0.90 ± 0.03, 0.47 ± 0.03
- OC1OC=C1F → O=C/C(F)=C\O: -1.42 ± 0.02, 1.20 ± 0.02
- ClC1COCS1 → C=[O+]CC([S-])Cl: 3.03 ± 0.09, 3.14 ± 0.09
- O[C@@]12NC=C1C[C@H]2Cl → N=CC1=C(O)C(Cl)C1: -1.93 ± 0.03, 0.79 ± 0.02
- O[C@@H]1O[C@@H]1Cl → O/C=[O+]\[CH-]Cl: 2.19 ± 0.02, 2.67 ± 0.09
- N/N=c1/[nH]cc(O)o1 → NN=C=[NH+]/C=C(\[O-])O: 1.06 ± 0.02, 1.29 ± 0.02
- CC1C(=C=O)/C1=C\N → C/C=C(/C#C[O-])C=[NH2+]: 0.15 ± 0.03, 0.93 ± 0.09
- COC1=C[C@@]1(C)[C@](F)(Cl)OC → CO[C]/C=C(\C)C(F)(Cl)OC: 0.55 ± 0.03, 1.58 ± 0.04
- CC1=CCC1N=O → C=C/C(C)=C\N=O: -0.53 ± 0.02, 1.25 ± 0.02
- CC1=C(F)NC(F)C1 → C=C(C)[C-](F)/[NH+]=C/F: 2.49 ± 0.02, 3.29 ± 0.09
- O=C1CC1(O)/C=N/NCO → C=C([O-])/C(O)=C/N=[NH+]\CO: 0.37 ± 0.09, 0.67 ± 0.03
- C=C1C(N)=NC=CC1S → C=C=C(N)/N=C\C=C\S: 1.94 ± 0.03, 2.61 ± 0.03
- CC(C)=C(N)C1=CCO1 → C=CC(=O)C(N)=C(C)C: -1.10 ± 0.03, 1.15 ± 0.03
- F/C(OCBr)=C1\C=CC1 → C=CC=C=C(F)OCBr: 0.42 ± 0.03, 2.04 ± 0.03